Calculated relative energies of isomers, kJ/mol (electronic energies, gas phase; best shapes found; from a machine-learned potential, ±2 kJ/mol)

| isomer | energy |
|---|---|
| COC(=S)C(C)Br | 0 |
| CO/C(S)=C(/C)Br | 71 |
| C[OH+]/C([S-])=C(/C)Br | 208 |